Lowest calculated barriers found (electronic energies, gas phase; closed-shell steps only)

**CC[C@H]1C(=O)[C@@H](C)CN1C**

| product | barrier (kJ/mol) | reaction energy (kJ/mol) | kind |
|---|---|---|---|
| C=NCC(C)/C(O)=C/CC | 284 ± 3 | 98 ± 3 |  |
| CC/C(=N\C)C(=O)C(C)C | 360 ± 9 | 27 ± 3 |  |